Calculated reactions (gas phase, no zero-point energy; closed-shell steps only; machine-learned potential)

**C=C1O/C(=N\F)CC=C1N**
1. C[C@]12O/C(=N\F)C[C@H]1C2=N; activation energy 267 ± 3 kJ/mol

---

**C=C(/C=C/C)OCC**
1. C/C=C/C(C)=O.C=C; activation energy 206 ± 1 kJ/mol  (loss of ethylene)
2. C=C/C=C(\C)OCC; activation energy 314 ± 2 kJ/mol  ([1,5] hydrogen shift)
3. C#C/C=C/C.CCO; activation energy 346 ± 1 kJ/mol  (loss of ethanol)